Loss of acetylene, calculated (gas phase, no zero-point energy; relative to separate molecules; products apart, ions in contact; closed-shell steps only; ±0.7 kcal/mol)

(reaction energy, barrier; kcal/mol)
C#CC(O)[SiH3].COn1nc[nH]o[nH]1 | C#C.COn1nc[nH]o[nH]1.O=C[SiH3] | 21.6 | 58.3
C=CC/N=C(\Cl)CCC | C#C.C=NC(Cl)CCC | 47.3 | 73.4
C#CC(N)/C(F)=C/O | C#C.N=C/C(F)=C/O | 16.6 | 75.4
C=CC=C1C=CC(=[NH2+])C=C1 | C#C.C=C1C=CC(=[NH2+])C=C1 | 47.5 | 77.3